Easiest reactions found, calculated (gas phase, electronic energies; relative to separate molecules; closed-shell steps only; from a machine-learned potential, ±0.8 kcal/mol)

Start: C=C(C)C(=O)OC.NO
1. C=C(C)C(O)(NO)OC; barrier 41.5 kcal/mol   ΔE = 4.2 kcal/mol  (addition)
2. COC(=O)C(C)CNO; barrier 74.5 kcal/mol   ΔE = -19.9 kcal/mol  (addition)

---

Start: C=C(C)S(C)=O.c1c[nH]cn1
1. C=C(CC1CNC=N1)S(C)=O; barrier 43.6 kcal/mol   ΔE = -2.3 kcal/mol  (addition)
2. C=C(CC1CN=CN1)S(C)=O; barrier 44.0 kcal/mol   ΔE = -4.2 kcal/mol  (addition)
3. C[C-]1CC2N=CNC2O[S+]1C; barrier 51.5 kcal/mol   ΔE = 16.8 kcal/mol  ([4+2] cycloaddition)
4. CS(=O)C(C)(C)n1ccnc1; barrier 54.0 kcal/mol   ΔE = -22.3 kcal/mol  (addition)